Calculated reactions (gas phase, electronic energies; relative to separate molecules; closed-shell steps only; from a machine-learned potential)

reaction, barrier (kcal/mol)
CC(C)(CN)C(N)=S>>CC1(C)[C@H](N)[C@]1(N)S  79.4 ± 0.7
CC(C)(CN)C(N)=S>>C=N.CC(C)C(N)=S  101.1 ± 0.7
CC(C)(CN)C(N)=S>>CC(C)(N)CC(N)=S  102.0 ± 0.6
C1CN1.NO>>NCCON  55.3 ± 0.4
C1CN1.NO>>C1CN1.N=O.[H][H]  73.1 ± 0.4
NNC1CNC1>>N.N=C1CNC1  75.4 ± 0.5
CS(=O)(=O)C1CN1.P>>CS(=O)(O)(P)C1CN1  59.0 ± 0.6
CS(=O)(=O)C1CN1.P>>CS(=O)C1CN1.O=[PH3]  72.8 ± 0.6
CS(=O)(=O)C1CN1.P>>C[SH](=O)(OP)C1CN1  77.1 ± 0.6
CS(=O)(=O)C1CN1.P>>C.O=S(=O)(P)C1CN1  77.8 ± 2.1
C=CNN.COc1noc(=O)n1Cl>>COc1noc(O)n1.N/N=C\CCl  11.4 ± 0.9
CC(CNO)N(O)CF>>CC(CNO)/N=C\F.O  61.6 ± 0.6
CC(CNO)N(O)CF>>CC(C=N)N(O)CF.O  64.8 ± 0.6
CC(CNO)N(O)CF>>C/C(CNO)=N\CF.O  65.8 ± 0.6
CC(CNO)N(O)CF>>CC(O)N(CF)CNO  87.4 ± 2.1
CC(CNO)N(O)CF>>CC(NCO)N(O)CF  92.2 ± 0.7
CC(CNO)N(O)CF>>CC(C)N(O)CF.N=O  110.0 ± 0.7
CC1(C)CNC1(C)OCO>>C=O.CC1(C)CNC1(C)O  51.6 ± 0.7
CC1(C)CNC1(C)OCO>>C=C(C)C(C)(NC)OCO  70.7 ± 2.1
CC1(C)CNC1(C)OCO>>CC1(C)COCOC1(C)N  75.7 ± 0.7
CC1(C)CNC1(C)OCO>>CN1C(C)(C)C1(C)OCO  108.7 ± 2.1
[C-]#[N+]C(=C=S)C=N>>[C-]#[N+]C1=CNC1=S  24.5 ± 0.5
[C-]#[N+]C(=C=S)C=N>>[C-]#[N+]C(=C=N)C=S  47.3 ± 0.5
[C-]#[N+]C(=C=S)C=N>>[C-]#[N+]C(=C=S)C#N.[H][H]  107.9 ± 0.5